Isomers by computed energy, kcal/mol (gas phase, no zero-point energy; best shapes found; from a machine-learned potential)

C=C(C)/C(=C\C)C(=C)C=O < C=CC1=C(C)COCC1=C < C=C1COCC(=C)C1=CC < C=C1COCC(=C)C12CC2
0.0, 0.6 ± 0.4, 4.4 ± 0.4, 12.7 ± 0.5

CN(C)COC(=O)CNN=O < CN(C)CC(=O)CN[N+](=O)[O-] < CN(C)CC(=O)C/N=[N+](\[O-])O < CN(C)CC(=O)CO[N+](=N)[O-]
0.0, 36.4 ± 0.8, 47.4 ± 0.8, 54.3 ± 0.8

C/N=C1\OC[C@]2(C)C[C@]12Cl < C[N+]1=C2OC[C@](C)([CH-]1)[C@H]2Cl < C[C@]12CN=C(OC1)[C@]2(C)Cl < CN1C[C@]2(C)C=[O+][C-]1[C@@H]2Cl < CN1CC2(C)COC1=C2Cl
0.0, 52.8 ± 2.1, 67.2 ± 2.1, 74.0 ± 2.1, 80.7 ± 2.1

COC(=O)CC(=O)Cc1ccco1 < COC(=O)C/C(O)=C\c1ccco1 < COC(=O)CC(=O)/C=C1/C=CCO1 < COC(=O)C[C@H]1C=C2OC=C[C@H]2O1
0.0, 5.8 ± 0.5, 10.1 ± 0.5, 32.9 ± 0.5